Lowest calculated barriers found (gas phase, electronic energies; products apart; closed-shell steps only; ±0.6 kcal/mol)

{"reactant": "CCN(C)C=C(C)C", "reactions_kcal_mol": [{"product": "C/N=C\\C(C)C.C=C", "barrier": 64, "reaction_energy": 20, "type": "loss of ethylene"}, {"product": "C=C.CNC=C(C)C", "barrier": 69, "reaction_energy": 20, "type": "loss of ethylene"}]}